[R]C1CO1 with methoxide: calculated barriers for 6 substituents R (gas phase, no zero-point energy; relative to the pair in contact; lowest routes found; ±0.02 eV)

R = 2-furyl: C[O-].c1coc(C2CO2)c1 → COCC([O-])c1ccco1

| R | barrier (eV) | reaction energy (eV) |
|---|---|---|
| aminomethyl | 0.41 | -1.00 |
| difluoromethyl | 0.45 | -1.02 |
| methoxymethyl | 0.39 | -1.02 |
| 4-methylphenyl | 0.39 | -1.05 |
| propargyl | 0.33 | -1.08 |
| 2-furyl | 0.37 | -1.17 |